[1,2] hydrogen shift, calculated barrier and reaction energy (gas phase, no zero-point energy; closed-shell steps only; ±3 kJ/mol)

(barrier, reaction energy; kJ/mol)
- CB1COCC1N → C[BH-]1COCC1=[NH2+]: 61, 58
- O=C1C(CO)=CCN1S → [O-]C1=C(CO)CC=[N+]1S: 201, 114
- N/[N+]([O-])=N/CN=O → NN([O-])/N=C/[NH+]=O: 218, -33
- C=NC#CC(C)N → C=N[C]/C=C(/C)N: 238, -22
- O/N=C1\CNC=C1SO → [O-]NC1=C(SO)C=[NH+]C1: 252, 42
- CN1C=NCC1OCO → CN1[C]NCC1OCO: 286, 92
- N/[N+]([O-])=N/CN=O → NN([O-])/[NH+]=C\N=O: 304, 94
- CNC(C)O/N=C\F → CNC(C)ON[C]F: 318, 140
- C[C@]12CN=C[C@H]1C2 → C[C@]12CN[C][C@H]1C2: 324, 133
- C=CN/N=C(\F)C(C)(O)F → C=C[N-]/[NH+]=C(\F)C(C)(O)F: 325, 125
- CCC1=C(Br)C(=O)C(N)C=N1 → CCC1=C(Br)C(=O)C(N)[C]N1: 346, 150
- CCC1(C)BN=C(NC)N1N → CCC1(C)B=[NH+][C-](NC)N1N: 416, 297